[R]C=CC=O with acetic acid (addition): computed barriers against R (gas phase, no zero-point energy; relative to separate molecules; lowest routes found)

R = 4-aminophenyl: CC(=O)O.Nc1ccc(/C=C/C=O)cc1 → CC(=O)OC(CC=O)c1ccc(N)cc1

| R | barrier (kJ/mol) | reaction energy (kJ/mol) |
|---|---|---|
| dimethylphosphino | 127 ± 3 | -37 ± 3 |
| silyl | 133 ± 3 | -35 ± 3 |
| 4-chlorophenyl | 136 ± 4 | -37 ± 4 |
| cyclopropyl | 137 ± 2 | -51 ± 2 |
| 4-aminophenyl | 141 ± 4 | -31 ± 4 |
| propynyl | 150 ± 2 | -31 ± 2 |